Isomers, calculated energies in kJ/mol (gas phase, no zero-point energy; best shapes found)

isomer,energy
OC1CCN=C1Br,0
CC/N=C(\Br)C=O,27 ± 2
C/C=N/C(Br)=C/O,37 ± 2
C=C/N=C(/Br)CO,87 ± 2
OC=C=NCCBr,138 ± 2
O/C=C(\Br)N1CC1,150 ± 2

isomer,energy
CC(=O)C(C)(C)Cl,0
C=C(Cl)C(C)(C)O,62 ± 2
CC1(C)OC1(C)Cl,85 ± 2

isomer,energy
C[C@H](S)[C@@H](C(=N)O)[C@](C)(N)S,0
C[C@H](S)[C@@H](C(=N)O)[C@](C)([NH3+])[S-],41 ± 3
C[C@H](S)/C(=C(/N)O)[C@](C)(N)S,41 ± 3
C[C@H](S)/C(=C(/N)O)[C@](C)([NH3+])[S-],72 ± 3

isomer,energy
O=C=CC(=S)N=O,0
O=CC([S-])=C=[N+]=O,17 ± 9
O=CO/N=C1[C-]=[S+]\1,189 ± 9
O=CC1=C(N=O)S1,209 ± 9
O=NC1=C=COS1,225 ± 9
O=C=C1[SH+]/C1=N/[O-],318 ± 9

isomer,energy
C#C[Si@H]1O[C@@H]1CF,0
FCc1occ[siH]1,20 ± 2
C#C[SiH2]C(=O)CF,26 ± 2
C#C[SiH2]/C(O)=C\F,47 ± 2
O=C(CF)[SiH]1C=C1,58 ± 2
C#C/[SiH]=C(/O)CF,129 ± 2
FCC1OC=C=[SiH]1,226 ± 2

isomer,energy
CC1=C2SC(CC1)OB2N,0
C=COB(N)C(=S)C(=C)C,14 ± 3
CC1=C2SCC(C1)OB2N,62 ± 3

isomer,energy
CC1=CCC(C)=C1C,0
CC1=CC=C(C)C1C,9 ± 1
C=C1C(C)=CC1(C)C,118 ± 1
CC1=C(C)[C@]2(C)C[C@H]12,187 ± 1

isomer,energy
C=CN(N)C#C/N=C\C,0
C=CN([NH-])C=C=[N+]=CC,64 ± 3
C=C[N+](=N)/[C-]=C/N=C\C,76 ± 3
C[C@H]1C[C@@H]2C(=C=N1)N2N,138 ± 3
C=CN(N)[C@]12[C]N1[C@H]2C,139 ± 3

isomer,energy
CCSN1C=CCC1C(O)O,0
CCSN1C[C@H]2C[C@@H]1[C@@H](O)O2,2 ± 3
CCSN1C[C@H](O)C[C@@H]1C=O,9 ± 3
CCS[NH+]1CC2C[C-]1C(O)O2,242 ± 3

isomer,energy
S=C/C=C/CBr,0
S=C/C=C\CBr,3 ± 2
BrCC1C=CS1,13 ± 2
Br[S+]1[CH-]C2CC21,184 ± 2